Reactions found by calculation (electronic energies, gas phase; reactants and products apart; closed-shell steps only; machine-learned potential)

N#C/[CH:2]=[CH:1]/c1ccncc1.N[NH2:3] → N#C[CH2:2][CH:1](c1ccncc1)[NH:3]N (addition): broken N3-H4; formed C1-N3, C2-H4; barrier 174 ± 4 kJ/mol; reaction energy -82 ± 4 kJ/mol

N#C/[CH:2]=[CH:1]/c1ccncc1.N[NH2:3] → N#C[CH:2]([CH2:1]c1ccncc1)[NH:3]N (addition): broken N3-H4; formed C1-H4, C2-N3; barrier 238 ± 4 kJ/mol; reaction energy -76 ± 4 kJ/mol

---

C[C@@H]1COC([C@H:1]2[O:2][C@@H:3]2Cl)=[C:4]=N1 → CC1CO/C(=[CH:1]/[C:3](Cl)=[O:2])[CH:4]=N1 (rearrangement): broken C1-O2, C3-H5; formed C4-H5; barrier 73 ± 9 kJ/mol; reaction energy -323 ± 3 kJ/mol

C[C@@H:1]1[CH2:2][O:3]C([C@H]2O[C@@H]2Cl)=C=[N:4]1 → C[CH:1]=[CH2:2].Cl[C@H]1O[C@@H]1C(C#[N:4])=[O:3] (retro-[4+2] cycloaddition): broken C1-N4, C2-O3; barrier 105 ± 3 kJ/mol; reaction energy -104 ± 3 kJ/mol

C[C@@H]1COC([C@H:1]2[O:2][C@@H:3]2[Cl:4])=C=N1 → C[C@@H]1COC([C@@H:1]([CH:3]=[O:2])[Cl:4])=C=N1 (rearrangement): broken C1-O2, C3-Cl4; formed C1-Cl4; barrier 106 ± 9 kJ/mol; reaction energy -75 ± 3 kJ/mol

C[C@H:1]1N=C=[C:4]([C@H]2O[C@@H]2Cl)[O:3][CH2:2]1 → C/[CH:1]=N/C#[C:4][C@H]1O[C@@H]1Cl.[CH2:2]=[O:3] (retro-[4+2] cycloaddition): broken C1-C2, O3-C4; barrier 163 ± 3 kJ/mol; reaction energy +36 ± 3 kJ/mol